Addition: 6 computed examples (electronic energies, gas phase; relative to separate molecules; ±0.04 eV)

(barrier, reaction energy; eV)
- C=C(Br)C1=NC1.SC1=CNO1 → S=C1ON[C@H]1C[C@H](Br)C1=NC1: 0.95, -1.98
- CC1=CCB1O.N=C=C1NC1=O → CC1(C(=N)C2=NC2=O)CCB1O: 0.62, -2.01
- FC1=COCO1.N=CC(O)=S → N/C=C(/O)SC1=C(F)OCO1: 1.81, -0.28
- Cc1cnoc1O.SC1C=CC1 → C[C@]1([C@H]2CC[C@H]2S)C=NOC1=O: 1.14, -1.44
- N/N=C(\N)C=O.SCC1=CCC1 → N/N=C(\N)COC1CC=C1CS: 1.96, -0.19
- CC1=NC1(C)C.O=c1soc2csson12 → C=C1N(C2(O)SOc3csson32)C1(C)C: 1.75, 0.49